Computed reactions, easiest found (electronic energies, gas phase; products apart; ±0.6 kcal/mol)

Reactions of C/C(N)=N\C(C)=C(/C)N

| product | reaction energy (kcal/mol) | barrier (kcal/mol) | kind |
|---|---|---|---|
| CC1=N[C@](C)(N)[C@@]1(C)N | 12.4 | 36.3 | ring closure (ring of 4) |
| CC(=N)N/C(C)=C(\C)N | 1.8 | 43.9 | [1,3] hydrogen shift |
| C=C(N)/N=C(/C)C(C)N | 11.1 | 45.6 | [1,5] hydrogen shift |
| C=C(N)/C(C)=N\C(C)N | 12.5 | 46.1 | [1,5] hydrogen shift |
| C.C=C(N)N=C=C(C)N | 42.4 | 90.5 | loss of methane |